Computed reactions, easiest found (electronic energies, gas phase; relative to separate molecules; products apart, ions in contact; closed-shell steps only)

Start: C=C(O)OC(C)(F)F
* C=C=O.CC(O)(F)F, Ea = 47.7 ± 0.6 kcal/mol, ΔE 5.5 ± 0.6 kcal/mol
* C=C(F)F.CC(=O)O, Ea = 49.3 ± 0.6 kcal/mol, ΔE 3.2 ± 0.6 kcal/mol
* CC(=O)OC(C)(F)F, Ea = 51.1 ± 0.6 kcal/mol, ΔE -23.8 ± 0.6 kcal/mol
* C=C(O)OC(=C)F.F, Ea = 69.3 ± 0.6 kcal/mol, ΔE 29.1 ± 0.6 kcal/mol
* CC(F)(F)CC(=O)O, Ea = 78.2 ± 0.6 kcal/mol, ΔE -28.9 ± 0.6 kcal/mol

* * *

Start: CC(N)OC#CC(C)(C)C
* C=CN.CC(C)(C)C=C=O, Ea = 27.6 ± 0.7 kcal/mol, ΔE -7.5 ± 0.7 kcal/mol
* CC(N)C(=C=O)C(C)(C)C, Ea = 34.8 ± 0.8 kcal/mol, ΔE -27.7 ± 0.7 kcal/mol
* C=COC#CC(C)(C)C.N, Ea = 79.9 ± 0.7 kcal/mol, ΔE 26.6 ± 0.7 kcal/mol
* CC(C)=C=C(C)OC(C)N, Ea = 83.6 ± 2.2 kcal/mol, ΔE -10.0 ± 0.7 kcal/mol

* * *

Start: BrC12C=CN1CN2
* BrC1=CC=NCN1, Ea = 23.9 ± 0.6 kcal/mol, ΔE -48.3 ± 0.5 kcal/mol
* C=[NH+]C1(Br)C=C[N-]1, Ea = 31.9 ± 0.5 kcal/mol, ΔE 27.9 ± 0.5 kcal/mol
* BrC1=CC=N1.C=N, Ea = 47.6 ± 0.5 kcal/mol, ΔE 39.5 ± 0.5 kcal/mol

* * *

Start: C/C(C#N)=C/NCO
* C=O.CC(C#N)C=N, Ea = 44.6 ± 0.6 kcal/mol, ΔE 24.0 ± 0.6 kcal/mol
* C/C(C#N)=C/N.C=O, Ea = 50.8 ± 0.6 kcal/mol, ΔE 17.2 ± 0.6 kcal/mol
* CC(=C=N)/C=N/CO, Ea = 54.4 ± 0.6 kcal/mol, ΔE 25.3 ± 0.6 kcal/mol
* C=N/C=C(/C)C#N.O, Ea = 60.3 ± 0.6 kcal/mol, ΔE 17.4 ± 0.6 kcal/mol

* * *

Start: CCC(CC=O)COC
* C.CCC(C=O)CC=O, Ea = 89.6 ± 2.0 kcal/mol, ΔE -1.0 ± 0.4 kcal/mol
* C=O.CCC(C)CC=O, Ea = 90.5 ± 2.0 kcal/mol, ΔE 9.6 ± 0.4 kcal/mol
* CCC(C)COCC=O, Ea = 98.3 ± 0.4 kcal/mol, ΔE 2.0 ± 0.4 kcal/mol

* * *

Start: C=C(C)C(N)N.NC/N=C/CS
* CC(C)(C(N)N)C(CS)/N=C/N, Ea = 36.0 ± 0.8 kcal/mol, ΔE -33.0 ± 0.8 kcal/mol
* C=C(C)[C@H](N)N[C@@H](CS)NCN, Ea = 47.7 ± 0.8 kcal/mol, ΔE -10.9 ± 0.8 kcal/mol

* * *

Start: C=C(C)C1=C(C)NCC=C1Cl
* C=C1NCC=C(Cl)C1=C(C)C, Ea = 37.7 ± 0.8 kcal/mol, ΔE 6.4 ± 0.8 kcal/mol
* C=C(C)C1=C(Cl)CCN=C1C, Ea = 47.5 ± 0.8 kcal/mol, ΔE -4.1 ± 0.8 kcal/mol
* C=C(C)C1C(Cl)=C[CH-][NH+]=C1C, Ea = 49.0 ± 0.8 kcal/mol, ΔE 19.2 ± 0.8 kcal/mol

* * *

Start: C=CC(=C)C(=O)C1CO1
* C=CC(=C)C(=O)CC=O, Ea = 54.0 ± 2.0 kcal/mol, ΔE -24.6 ± 0.4 kcal/mol
* C=CC(=C=O)CCC=O, Ea = 56.6 ± 0.4 kcal/mol, ΔE -21.8 ± 0.4 kcal/mol

* * *

Start: CPC1(C)CNN1C
* CC1=[PH](C)N(C)NC1, Ea = 40.3 ± 2.1 kcal/mol, ΔE 10.2 ± 0.6 kcal/mol
* CNNC/C(C)=P\C, Ea = 43.4 ± 0.6 kcal/mol, ΔE -5.3 ± 0.6 kcal/mol
* C=C(C)PC.CN=N, Ea = 54.6 ± 2.1 kcal/mol, ΔE 4.8 ± 0.6 kcal/mol
* CPC1(C)[CH-]N[NH+]1C, Ea = 77.2 ± 0.6 kcal/mol, ΔE 64.2 ± 0.6 kcal/mol

* * *

Start: NC1=COCC1(N)Cl
* NC1=COCC1=[NH2+].[Cl-], Ea = 9.4 ± 0.6 kcal/mol, ΔE -1.5 ± 0.6 kcal/mol
* NC/C(Cl)=C(/N)C=O, Ea = 63.6 ± 0.6 kcal/mol, ΔE -3.0 ± 0.6 kcal/mol
* Cl.Nc1cocc1N, Ea = 67.4 ± 0.6 kcal/mol, ΔE 4.6 ± 0.6 kcal/mol
* NC1=C(Cl)COC1N, Ea = 75.2 ± 2.1 kcal/mol, ΔE -5.5 ± 0.6 kcal/mol

* * *

Start: N#CCCC(N)N
* N.N#CCCC=N, Ea = 54.7 ± 0.5 kcal/mol, ΔE 12.7 ± 0.5 kcal/mol
* N=C1CCC(N)N1, Ea = 66.7 ± 0.5 kcal/mol, ΔE -6.7 ± 0.5 kcal/mol
* N#CC[CH-]C(N)[NH3+], Ea = 67.8 ± 0.5 kcal/mol, ΔE 63.9 ± 0.5 kcal/mol
* N.N#CC/C=C/N, Ea = 69.7 ± 0.5 kcal/mol, ΔE 15.1 ± 0.5 kcal/mol
* N#CCCC(=N)N.[H][H], Ea = 83.9 ± 0.6 kcal/mol, ΔE 19.4 ± 0.5 kcal/mol
* N=C=CCC(N)N, Ea = 94.7 ± 0.5 kcal/mol, ΔE 27.1 ± 0.5 kcal/mol

* * *

Start: C/C=C(/C)C(C)O
* C=C/C(C)=C/C.O, Ea = 65.5 ± 0.3 kcal/mol, ΔE 10.0 ± 0.3 kcal/mol
* C/C=C/C.CC=O, Ea = 84.7 ± 0.3 kcal/mol, ΔE 13.7 ± 0.3 kcal/mol
* C.C/C=C(/C)C=O, Ea = 90.0 ± 0.3 kcal/mol, ΔE 7.7 ± 0.3 kcal/mol